Calculated barriers (electronic energies, gas phase; relative to the pair in contact; ±0.6 kcal/mol)

CO[S:1](=O)([O-])=[CH2:2].C[OH:3] → CO[S:1](=O)([O-])([CH3:2])[O:3]C (addition): broken H4–O3; formed S1–O3, C2–H4; Ea = 22 kcal/mol

CO[S:1](=O)([O-])=[CH2:2].[CH3:3][OH:4] → CO[S:1](=O)([O-])([CH3:2])[CH2:3][OH:4] (two become one): broken H5–O4, C3–H6; formed S1–C3, C2–H5, O4–H6; Ea = 91 kcal/mol